[R]CC#N with isoprene (addition): calculated barriers for 6 substituents R (gas phase, electronic energies; relative to separate molecules; lowest routes found; ±0.7 kcal/mol)

R = formyl: C=CC(=C)C.N#CCC=O → C=CC(C)CN=C=CC=O

barrier, reaction energy (kcal/mol)
formyl: 43.7, +2.5
chloro: 48.8, +10.8
benzyl: 50.2, +13.1
aminomethyl: 51.2, +12.8
methyl: 52.6, +13.2
H: 54.1, +14.7